Calculated reactions, lowest barriers found (gas phase, electronic energies; relative to separate molecules; products apart, ions in contact; closed-shell steps only; from a machine-learned potential)

Reactions of FC1(F)C=CC1
→ C=CC=C(F)F: reaction energy -4 ± 1 kcal/mol, Ea = 43 ± 1 kcal/mol  (ring opening)
→ FC1=CC(F)C1: reaction energy +6 ± 1 kcal/mol, Ea = 67 ± 1 kcal/mol  ([1,3] shift of a group)
→ F[C@H]1[C@H]2C[C@@]12F: reaction energy +29 ± 1 kcal/mol, Ea = 74 ± 1 kcal/mol
→ F.FC1=CC=C1: reaction energy +58 ± 1 kcal/mol, Ea = 81 ± 1 kcal/mol  (loss of hydrogen fluoride)
→ FC1(F)[C@H]2C[C@H]21: reaction energy +20 ± 1 kcal/mol, Ea = 91 ± 2 kcal/mol


Reactions of C[C@H](CO)[C@H](F)C=O
→ C[C@@H]1CO[C@H](O)[C@H]1F: reaction energy -9 ± 1 kcal/mol, Ea = 38 ± 1 kcal/mol
→ C=CCO.O/C=C/F: reaction energy +40 ± 1 kcal/mol, Ea = 64 ± 1 kcal/mol
→ C/C=C/O.O/C=C/F: reaction energy +35 ± 1 kcal/mol, Ea = 64 ± 1 kcal/mol
→ C/C(=C/C=O)CO.F: reaction energy +8 ± 1 kcal/mol, Ea = 65 ± 1 kcal/mol  (loss of hydrogen fluoride)
→ C=C(C)C(F)C=O.O: reaction energy +11 ± 1 kcal/mol, Ea = 73 ± 1 kcal/mol  (loss of water)
→ CC(CO)/C(F)=C\O: reaction energy +7 ± 1 kcal/mol, Ea = 74 ± 1 kcal/mol  ([1,3] hydrogen shift)
→ CC(C=C=O)CO.F: reaction energy +12 ± 1 kcal/mol, Ea = 77 ± 1 kcal/mol  (loss of hydrogen fluoride)


Reactions of C=C[C@]1([C@H](C)Cl)[C@@H](C)[C@H]1P
→ C/C=C(\C(C)=C\P)C(C)Cl: reaction energy -10 ± 1 kcal/mol, Ea = 56 ± 2 kcal/mol
→ C=CC1(C=C)[C@@H](C)[C@H]1P.Cl: reaction energy +21 ± 1 kcal/mol, Ea = 59 ± 1 kcal/mol  (loss of hydrogen chloride)
→ C=C[C@@H](P)/C(=C/C)[C@H](C)Cl: reaction energy -5 ± 1 kcal/mol, Ea = 65 ± 1 kcal/mol


Reactions of CS(=O)(=O)OCCB(O)O.NN
→ CS(=O)(=O)[O-].N[NH2+]CCB(O)O: reaction energy -21 ± 1 kcal/mol, Ea = 44 ± 1 kcal/mol  (substitution at carbon)


Reactions of C=C(C#N)C(C)C(C)(C)O
→ C=C1C(=N)OC(C)(C)C1C: reaction energy -7 ± 1 kcal/mol, Ea = 65 ± 1 kcal/mol
→ C=C(C#N)CC.CC(C)=O: reaction energy +10 ± 1 kcal/mol, Ea = 87 ± 1 kcal/mol  (loss of acetone)
→ C.C=C(C#N)C(C)C(C)=O: reaction energy +9 ± 1 kcal/mol, Ea = 88 ± 1 kcal/mol  (loss of methane)
→ C[C@H]1[C@@H](C#N)CC[C@]1(C)O: reaction energy -16 ± 1 kcal/mol, Ea = 102 ± 1 kcal/mol
→ C=C1C(=N)CC1C(C)(C)O: reaction energy +21 ± 1 kcal/mol, Ea = 104 ± 1 kcal/mol


Reactions of CN(C)C(N)(CO)NO
→ CNC.N/C(CO)=N\O: reaction energy +1 ± 1 kcal/mol, Ea = 48 ± 1 kcal/mol  (loss of dimethylamine)
→ C=O.CN(C)C(N)NO: reaction energy +20 ± 1 kcal/mol, Ea = 98 ± 1 kcal/mol  (loss of formaldehyde)
→ CN(C)C(N)(CO)[NH2+][O-]: reaction energy +15 ± 1 kcal/mol, Ea = 100 ± 1 kcal/mol  ([1,2] hydrogen shift)